Loss of hydrogen cyanide, calculated (gas phase, no zero-point energy; products apart; closed-shell steps only)

(barrier, reaction energy; kcal/mol)
C=NC(N)C(=C)C=C=O | C#N.C/C(C=C=O)=C/N | 42.4 ± 0.6 | 0.7 ± 0.7
CCBN(C=N)CC | C#N.CCBNCC | 80.7 ± 0.6 | 12.7 ± 0.6
N#CC1N=CCCS1 | C#N.C1=CN=CSC1 | 60.0 ± 0.6 | 19.2 ± 0.6
C=NC(N)(N=C)OC | C#N.C/N=C(/N)OC | 41.5 ± 0.6 | -6.5 ± 0.6
C#CC(C)(P)C=N | C#CC(C)P.C#N | 95.9 ± 0.7 | 9.6 ± 0.5
C=NC(N)(N=C)OC | C#N.C/N=C(\N)OC | 35.5 ± 0.6 | -12.3 ± 0.6
CC1C=C1OC#N | C#N.CC1=CC1=O | 66.3 ± 0.5 | -17.8 ± 0.5
CN1CC1(C)C=N | C#N.CC1CN1C | 106.5 ± 2.1 | 10.5 ± 0.5
CC(C)=C(C)NC#N | C#N.C=C(C)C(C)=N | 56.1 ± 0.6 | 15.0 ± 0.6
C=CC(=C=O)C=N | C#N.C=CC#CO | 53.3 ± 0.5 | 42.8 ± 0.5